Calculated reaction energies (gas phase, electronic energies; reactants and products apart; closed-shell steps only; ±0.6 kcal/mol)

Reactant: CC(C)OC(C)(N)S
Product: CC(=N)OC(C)C.S
Reaction energy: +4.3 kcal/mol

Reactant: CC(C)OC(C)(N)S
Product: CC(C)O.CC(N)=S
Reaction energy: +0.9 kcal/mol

Reactant: CC(C)OC(C)(N)S
Product: CC(=S)OC(C)C.N
Reaction energy: +1.4 kcal/mol

Reactant: CC(C)OC(C)(N)S
Product: CC(=N)S.CC(C)O
Reaction energy: +11.0 kcal/mol

Reactant: CC(C)OC(C)(N)S
Product: C.CC(C)OC(N)=S
Reaction energy: -6.7 kcal/mol


Reactant: CSC.NCC(N)CBr
Product: CNC(CN)CBr.CS
Reaction energy: +6.3 kcal/mol


Reactant: O=C=C1CP1C=O
Product: C=C1P=COC1=O
Reaction energy: -30.9 kcal/mol

Reactant: O=C=C1CP1C=O
Product: C=C1C(=O)P1C=O
Reaction energy: +13.7 kcal/mol

Reactant: O=C=C1CP1C=O
Product: O=C=C1CP=CO1
Reaction energy: +2.0 kcal/mol


Reactant: NOCCOC(O)(S)N(O)[SiH3]
Product: NOCCOC(O)([S-])[NH+](O)[SiH3]
Reaction energy: +8.9 kcal/mol

Reactant: NOCCOC(O)(S)N(O)[SiH3]
Product: NOCCOC(=S)N(O)[SiH3].O
Reaction energy: -8.4 kcal/mol

Reactant: NOCCOC(O)(S)N(O)[SiH3]
Product: NOCCOC(=O)S.ON[SiH3]
Reaction energy: -2.8 kcal/mol

Reactant: NOCCOC(O)(S)N(O)[SiH3]
Product: NOCCO.OC(=S)N(O)[SiH3]
Reaction energy: -3.9 kcal/mol

Reactant: NOCCOC(O)(S)N(O)[SiH3]
Product: NOCCO.O=C(S)N(O)[SiH3]
Reaction energy: -4.2 kcal/mol


Reactant: CC/C=C/C(=O)CF
Product: O/C(=C\C1CC1)CF
Reaction energy: +16.9 kcal/mol

Reactant: CC/C=C/C(=O)CF
Product: CC/C=C/C(O)=C\F
Reaction energy: +11.7 kcal/mol

Reactant: CC/C=C/C(=O)CF
Product: CC[C@H]1CC(=O)[C@@H]1F
Reaction energy: +3.6 kcal/mol

Reactant: CC/C=C/C(=O)CF
Product: O/C(=C/C1CC1)CF
Reaction energy: +19.8 kcal/mol


Reactant: CNC1=C(Cl)OCN1
Product: C=[NH+]/C(NC)=C(\[O-])Cl
Reaction energy: -1.6 kcal/mol

Reactant: CNC1=C(Cl)OCN1
Product: C/N=C1\NCOC1Cl
Reaction energy: -15.5 kcal/mol